Lowest calculated barriers found (electronic energies, gas phase; reactants and products apart; closed-shell steps only; ±0.6 kcal/mol)

Start: C[C@@H]1O[C@H](C)[C@@H]1N

| product | reaction energy (kcal/mol) | barrier (kcal/mol) |
|---|---|---|
| C/C=C\N.CC=O | 4.5 | 62.1 |
| C/C=C(\N)C(C)O | -13.1 | 99.4 |

---

Start: C[C@@H]1C=N[C@@](Cl)(/C=C/N)S1

| product | reaction energy (kcal/mol) | barrier (kcal/mol) |
|---|---|---|
| C[C@@H]1C=N/C(=C/[C@H](N)Cl)S1 | -6.9 | 16.0 |
| C[C@H]1S[C@@H]1/N=C(Cl)\C=C\N | 10.5 | 46.1 |
| CC(=S)C/N=C(Cl)/C=C/N | 6.8 | 54.7 |

---

Start: Cl/C=C1\CCS1.NC1(Cl)N=C1O

| product | reaction energy (kcal/mol) | barrier (kcal/mol) |
|---|---|---|
| N[C@@]1(Cl)C(=O)N1[C@H](Cl)[C@H]1CCS1 | -26.4 | 39.2 |
| N[C@@]1(Cl)N=C1O[C@H](Cl)[C@H]1CCS1 | -15.2 | 48.8 |
| N[C@@]1(Cl)N=C1O[C@@H](Cl)[C@@H]1CCS1 | -15.4 | 49.6 |

---

Start: C=CC(C)(S)CCNC

| product | reaction energy (kcal/mol) | barrier (kcal/mol) |
|---|---|---|
| C/C=C(\C)S.C=CNC | 14.3 | 54.4 |
| C=CC(C)(S)C=C.CN | 18.2 | 64.1 |
| C=CC(C)=S.CCNC | 14.3 | 80.5 |

---

Start: C=C(NN)C(C)N(C)C

| product | reaction energy (kcal/mol) | barrier (kcal/mol) |
|---|---|---|
| C/C(=N/N)C(C)N(C)C | -9.1 | 59.2 |

---

Start: C[C@@H](Br)[C@@](C)(O)ON

| product | reaction energy (kcal/mol) | barrier (kcal/mol) |
|---|---|---|
| CC(=O)C(C)Br.NO | 12.2 | 46.2 |
| CC(=O)ON.CCBr | 0.5 | 79.7 |